Computed reactions, easiest found (gas phase, no zero-point energy; reactants and products apart; closed-shell steps only)

CN(N=C=O)C(C)(P)CO
  C=NC(C)(P)CO.N#CO   barrier 191 ± 3 kJ/mol   ΔE 27 ± 3 kJ/mol
  CN1N=C(O)PC1(C)CO   barrier 246 ± 3 kJ/mol   ΔE -60 ± 3 kJ/mol
  C=NC(C)(P)CO.N=C=O   barrier 254 ± 9 kJ/mol   ΔE -76 ± 3 kJ/mol

C=CC(=N)C(C)N
  CC(N)C1=CCN1   barrier 214 ± 2 kJ/mol   ΔE 84 ± 2 kJ/mol
  C=C=C(N)C(C)N   barrier 300 ± 2 kJ/mol   ΔE 74 ± 2 kJ/mol
  C=CC(=N)C=C.N   barrier 310 ± 2 kJ/mol   ΔE 70 ± 2 kJ/mol
  C[C@H]1N[C@H](C)C1=N   barrier 327 ± 2 kJ/mol   ΔE 35 ± 2 kJ/mol

C=C=CB1CCCCC1O
  C=C=CBCCC/C=C/O   barrier 185 ± 3 kJ/mol   ΔE 106 ± 3 kJ/mol
  C1CCC2OB2C1.C=C=C   barrier 189 ± 3 kJ/mol   ΔE 96 ± 3 kJ/mol
  C=C=CB1OC1CCCC   barrier 193 ± 3 kJ/mol   ΔE 6 ± 3 kJ/mol
  C=C=CB(C=O)CCCC   barrier 387 ± 3 kJ/mol   ΔE 70 ± 3 kJ/mol
  O[C@H]1B2CCC[C@H]1[C@@H]1C[C@H]21   barrier 390 ± 4 kJ/mol   ΔE -15 ± 3 kJ/mol

CC(=O)O.O=CC[SiH3]
  CC(=O)OC(O)C[SiH3]   barrier 34 ± 2 kJ/mol   ΔE -51 ± 2 kJ/mol
  C=COC(C)(O)O[SiH3]   barrier 109 ± 3 kJ/mol   ΔE -34 ± 2 kJ/mol
  CC(O)(O)O/C=C\[SiH3]   barrier 149 ± 2 kJ/mol   ΔE 41 ± 2 kJ/mol
  CC(=O)O[SiH2]CC=O.[H][H]   barrier 193 ± 2 kJ/mol   ΔE -71 ± 2 kJ/mol
  CC(O)OC(=O)C[SiH3]   barrier 221 ± 2 kJ/mol   ΔE -58 ± 2 kJ/mol

O=C(O)C/C=C/CCO
  C=CCCC(=O)O.C=O   barrier 196 ± 2 kJ/mol   ΔE 84 ± 2 kJ/mol
  C=C/C=C/CC(=O)O.O   barrier 289 ± 2 kJ/mol   ΔE 36 ± 2 kJ/mol
  O=C(O)CC1CCCO1   barrier 311 ± 2 kJ/mol   ΔE -45 ± 2 kJ/mol
  O.O=C=C/C=C/CCO   barrier 328 ± 2 kJ/mol   ΔE 147 ± 2 kJ/mol
  OCC[C@H]1C=C[C@@H](O)O1   barrier 342 ± 2 kJ/mol   ΔE 74 ± 2 kJ/mol

O=C(O)C(=O)Cc1ccc(Cl)cc1
  O=C1CC2(C=CC(Cl)=CC2)OC1=O   barrier 273 ± 4 kJ/mol   ΔE 122 ± 4 kJ/mol
  O=C1C[C@H]2C=CC(Cl)=C[C@@H]2OC1=O   barrier 329 ± 4 kJ/mol   ΔE 142 ± 4 kJ/mol
  O=C=O.O=CCc1ccc(Cl)cc1   barrier 331 ± 4 kJ/mol   ΔE -21 ± 4 kJ/mol
  O=C(O)C(=O)/C=C1/C=CC(Cl)=CC1   barrier 381 ± 4 kJ/mol   ΔE 112 ± 4 kJ/mol

OC/N=C1\CCCC(=S)C1
  C=O.N=C1CCCC(=S)C1   barrier 185 ± 3 kJ/mol   ΔE 63 ± 3 kJ/mol
  OC/N=C1\CCC=C(S)C1   barrier 249 ± 3 kJ/mol   ΔE 8 ± 3 kJ/mol
  C=CC/C(CC=S)=N\CO   barrier 288 ± 9 kJ/mol   ΔE 110 ± 3 kJ/mol
  C=C(CC(=S)CC)/N=C/O   barrier 369 ± 3 kJ/mol   ΔE 31 ± 3 kJ/mol

C1=CCC=C1.O=CC[SiH3]
  [SiH3]C[C@H]1O[C@H]2C=C[C@@H]1C2   barrier 99 ± 3 kJ/mol   ΔE -34 ± 3 kJ/mol
  OC(C[SiH3])C1C=CC=C1   barrier 118 ± 3 kJ/mol   ΔE -53 ± 3 kJ/mol
  O=CC[SiH2]C1C=CCC1   barrier 119 ± 3 kJ/mol   ΔE -112 ± 3 kJ/mol
  O=C(C[SiH3])C1C=CCC1   barrier 151 ± 3 kJ/mol   ΔE -107 ± 3 kJ/mol
  [SiH3]/C=C/OC1C=CCC1   barrier 151 ± 3 kJ/mol   ΔE -25 ± 3 kJ/mol
  O=C[C@H]([SiH3])[C@H]1C=CCC1   barrier 176 ± 3 kJ/mol   ΔE -74 ± 3 kJ/mol
  [SiH3]CCOC1C=CC=C1   barrier 202 ± 3 kJ/mol   ΔE 4 ± 3 kJ/mol